Computed barriers and reaction energies (gas phase, electronic energies; reactants and products apart; from a machine-learned potential, ±0.02 eV)

C1OC1CO[CH3:1].[BH3:2] → C1OC1CO[CH2:1][BH2:2].[H:3][H:4] (exchange): broken C1-H3, B2-H4; formed C1-B2, H3-H4; barrier 0.92 eV, ΔE = 0.19 eV